[R]CC#N with hydrogen cyanide (addition): computed barriers against R (electronic energies, gas phase; relative to separate molecules; closed-shell steps only; lowest routes found; ±0.5 kcal/mol)

R = isopropyl: C#N.CC(C)CC#N → [C-]#[N+]C(=N)CC(C)C

| R | barrier (kcal/mol) | reaction energy (kcal/mol) |
|---|---|---|
| chloro | 62 | 7 |
| methoxycarbonyl | 60 | 9 |
| isopropyl | 59 | 10 |
| trifluoromethoxy | 63 | 6 |
| methyl | 58 | 10 |
| chloromethyl | 58 | 10 |
| methoxy | 61 | 7 |
| propynyl | 60 | 7 |
| amino | 56 | 8 |
| cyano | 64 | 7 |